Calculated relative energies of isomers, kJ/mol (electronic energies, gas phase; best shapes found; ±2 kJ/mol)

| isomer | energy |
|---|---|
| C[C@]1(S)COC(=O)[C@@H]1Cl | 0 |
| C[C@]1(CO)SC(=O)[C@@H]1Cl | 42 |
| CC(=O)/C(Cl)=C(/S)CO | 83 |
| CC1(S)COC(O)=C1Cl | 87 |
| C[C@]1(CO)S[C@@]1(Cl)C=O | 107 |
| CC1(CO)SC(O)=C1Cl | 129 |
| CC(S)(CO)C(Cl)=C=O | 146 |

| isomer | energy |
|---|---|
| CC=C=C(C)C#N | 0 |
| CC#CC(C)=C=N | 99 |
| C=C=C=C(C)C=N | 100 |
| [C-]#[N+]C(C)C#CC | 102 |
| CC#CC1(C)C=N1 | 173 |
| C#[N+][C-](C)C#CC | 207 |

| isomer | energy |
|---|---|
| C/C=C1C=NC\1=N/C | 0 |
| C=NC1=NC/C1=C\C | 1 |
| CC#CCN=C=NC | 23 |
| C=NC(=C=CC)N=C | 61 |
| C=NC1=N[C@H]2[C@H](C)[C@@H]12 | 72 |
| C=NC1=C(CC)C=N1 | 122 |

| isomer | energy |
|---|---|
| C[C@H]1ON(C(=O)F)[C@H]2C(=O)[C@@H]12 | 0 |
| CC1C=C(O)[C]N(C(=O)F)O1 | 47 |
| C=CON(C(=O)F)C1C=C1O | 139 |